Lowest calculated barriers found (gas phase, no zero-point energy; relative to the pair in contact; products in contact; ±3 kJ/mol)

reaction, barrier, reaction energy (kJ/mol)
CC(=O)C(C)Br.[Br-] -> Br.C=CC(C)=O.[Br-] | 130 | 83
CC(Br)c1ccco1.[Br-] -> C/C=C1/C=CC(Br)O1.[Br-] | 84 | 43
CC(Br)c1ccco1.[Br-] -> C/C=C1\C=CC(Br)O1.[Br-] | 88 | 69
CC(Br)c1ccco1.[Br-] -> C/C=C1/OC=CC1Br.[Br-] | 102 | 84
CC(Br)c1ccco1.[Br-] -> C/C=C1\OC=CC1Br.[Br-] | 104 | 72
CC(Br)c1ccco1.[Br-] -> Br.C=Cc1ccco1.[Br-] | 119 | 69
CC(Br)c1ccco1.[Br-] -> CC(Br)C=C=CC=O.[Br-] | 292 | 123
CC(Br)c1ccco1.[Br-] -> C/C=C(Br)\C=C/C=O.[Br-] | 302 | 122